Calculated reactions, lowest barriers found (gas phase, no zero-point energy; reactants and products apart; closed-shell steps only)

{
 "reactant": "C=C1SC12CO2.C=CONCF",
 "reactions_kcal_mol": [
  {
   "product": "FCNO[C@H]1CCC(=S)[C@]12CO2",
   "reaction_energy": -58.1,
   "barrier": 41.0,
   "error": 2.2
  }
 ]
}

---

{
 "reactant": "CC/C=C1/COCO1",
 "reactions_kcal_mol": [
  {
   "product": "C=O.CCC1CC1=O",
   "reaction_energy": 35.9,
   "barrier": 59.5,
   "error": 0.4,
   "type": "loss of formaldehyde"
  },
  {
   "product": "C/C=C\\C(=O)COC",
   "reaction_energy": 3.9,
   "barrier": 72.2,
   "error": 2.0
  },
  {
   "product": "C=C(CCC)OC=O",
   "reaction_energy": -14.4,
   "barrier": 72.3,
   "error": 2.0
  },
  {
   "product": "C=O.CC/C=C/C=O",
   "reaction_energy": 13.2,
   "barrier": 92.6,
   "error": 0.4,
   "type": "loss of formaldehyde"
  },
  {
   "product": "CC/C=C(/C=O)OC",
   "reaction_energy": 2.7,
   "barrier": 93.2,
   "error": 2.0
  }
 ]
}

---

{
 "reactant": "CC(C=N)ON",
 "reactions_kcal_mol": [
  {
   "product": "C[C@H]1ON[C@H]1N",
   "reaction_energy": 4.3,
   "barrier": 59.5,
   "error": 0.4
  },
  {
   "product": "C/C(=C\\N)ON",
   "reaction_energy": 2.1,
   "barrier": 72.6,
   "error": 0.4,
   "type": "[1,3] hydrogen shift"
  },
  {
   "product": "CC=C=N.NO",
   "reaction_energy": 22.3,
   "barrier": 81.0,
   "error": 0.4
  },
  {
   "product": "C#N.CCON",
   "reaction_energy": 9.3,
   "barrier": 100.8,
   "error": 0.4,
   "type": "loss of hydrogen cyanide"
  }
 ]
}

---

{
 "reactant": "NC1CSCCO1",
 "reactions_kcal_mol": [
  {
   "product": "N=CCSCCO",
   "reaction_energy": 13.0,
   "barrier": 57.9,
   "error": 0.5
  },
  {
   "product": "N/C=C/SCCO",
   "reaction_energy": 14.4,
   "barrier": 69.5,
   "error": 0.5
  },
  {
   "product": "C=CSCC(N)O",
   "reaction_energy": 11.3,
   "barrier": 83.5,
   "error": 0.5
  },
  {
   "product": "[CH2-][S+]1CCOC1N",
   "reaction_energy": 54.2,
   "barrier": 87.5,
   "error": 0.5,
   "type": "[1,2] shift of a group"
  },
  {
   "product": "C[C@H]1O[C@H](N)CS1",
   "reaction_energy": -1.9,
   "barrier": 88.9,
   "error": 0.5
  },
  {
   "product": "N=C1CSCCO1.[H][H]",
   "reaction_energy": 28.1,
   "barrier": 98.8,
   "error": 0.6,
   "type": "loss of hydrogen"
  }
 ]
}

---

{
 "reactant": "O=C=C=C=C1CS1",
 "reactions_kcal_mol": [
  {
   "product": "C=C1SC1=C=C=O",
   "reaction_energy": -5.9,
   "barrier": 27.9,
   "error": 2.1,
   "type": "[1,3] shift of a group"
  }
 ]
}

---

{
 "reactant": "C[C@H](C=O)[C@@H](F)[C@H](N)O",
 "reactions_kcal_mol": [
  {
   "product": "C[C@H]1[C@@H](F)[C@@H](O)N[C@@H]1O",
   "reaction_energy": -6.2,
   "barrier": 35.1,
   "error": 0.6
  },
  {
   "product": "C[C@H]1[C@@H](F)[C@H](N)O[C@@H]1O",
   "reaction_energy": -7.8,
   "barrier": 38.3,
   "error": 0.6
  },
  {
   "product": "C[C@H](C=O)[C@@H](F)C=O.N",
   "reaction_energy": 14.2,
   "barrier": 40.4,
   "error": 0.6,
   "type": "loss of ammonia"
  },
  {
   "product": "C/C(C=O)=C\\C(N)O.F",
   "reaction_energy": 10.0,
   "barrier": 54.6,
   "error": 0.6,
   "type": "loss of hydrogen fluoride"
  },
  {
   "product": "C[C@H](C=O)[C@@H](F)C=N.O",
   "reaction_energy": 14.5,
   "barrier": 60.0,
   "error": 0.6,
   "type": "loss of water"
  },
  {
   "product": "CC(C=O)/C(F)=C/N.O",
   "reaction_energy": 14.6,
   "barrier": 61.9,
   "error": 0.6,
   "type": "loss of water"
  },
  {
   "product": "CC(C=O)/C=C(/N)O.F",
   "reaction_energy": 4.4,
   "barrier": 66.7,
   "error": 0.6,
   "type": "loss of hydrogen fluoride"
  },
  {
   "product": "C/C(=C\\O)[C@@H](F)[C@H](N)O",
   "reaction_energy": 6.4,
   "barrier": 68.9,
   "error": 0.6,
   "type": "[1,3] hydrogen shift"
  }
 ]
}

---

{
 "reactant": "C/N=C(\\[SiH3])C(=O)C(C)(O)O",
 "reactions_kcal_mol": [
  {
   "product": "C/N=C(\\[SiH3])C(=O)C(C)=O.O",
   "reaction_energy": 12.6,
   "barrier": 52.1,
   "error": 0.7,
   "type": "loss of water"
  },
  {
   "product": "C/N=C1\\[SiH2]OC1C(C)(O)O",
   "reaction_energy": -22.0,
   "barrier": 65.2,
   "error": 0.7
  },
  {
   "product": "C=C(O)C(=O)/C([SiH3])=N/C.O",
   "reaction_energy": 16.1,
   "barrier": 75.5,
   "error": 0.7,
   "type": "loss of water"
  },
  {
   "product": "CC(O)(O)C=O.CN=C=[SiH2]",
   "reaction_energy": 42.3,
   "barrier": 75.7,
   "error": 0.7
  }
 ]
}

---

{
 "reactant": "C#CC(C)(C)C(=O)CN",
 "reactions_kcal_mol": [
  {
   "product": "CC(C)=C=CC(=O)CN",
   "reaction_energy": -6.4,
   "barrier": 58.4,
   "error": 0.7,
   "type": "[1,3] shift of a group"
  },
  {
   "product": "C#CC(C)(C)C1(O)CN1",
   "reaction_energy": 19.1,
   "barrier": 59.3,
   "error": 0.6
  },
  {
   "product": "C#CC(C)(C)/C(O)=C\\N",
   "reaction_energy": 12.9,
   "barrier": 69.9,
   "error": 0.6,
   "type": "[1,3] hydrogen shift"
  },
  {
   "product": "CC1=C=COC1(C)CN",
   "reaction_energy": 33.6,
   "barrier": 71.4,
   "error": 0.6
  }
 ]
}

---

{
 "reactant": "C[SiH2]C1=C(N)CCCC1",
 "reactions_kcal_mol": [
  {
   "product": "C[SiH2]C1CCCCC1=N",
   "reaction_energy": 2.4,
   "barrier": 60.2,
   "error": 0.6,
   "type": "[1,3] hydrogen shift"
  },
  {
   "product": "C[SiH2]C1=C([NH3+])[CH-]CCC1",
   "reaction_energy": 56.9,
   "barrier": 76.0,
   "error": 0.6,
   "type": "[1,3] hydrogen shift"
  },
  {
   "product": "C.NC1=CCCCC1=[SiH2]",
   "reaction_energy": 46.2,
   "barrier": 92.4,
   "error": 0.7,
   "type": "loss of methane"
  },
  {
   "product": "CCCCC(=C=N)[SiH2]C",
   "reaction_energy": 23.2,
   "barrier": 103.6,
   "error": 0.6
  }
 ]
}

---

{
 "reactant": "NOC1CN(O)C1=C=O",
 "reactions_kcal_mol": [
  {
   "product": "NOC1CN=C1C(=O)O",
   "reaction_energy": -62.7,
   "barrier": 31.5,
   "error": 0.7,
   "type": "[1,3] shift of a group"
  },
  {
   "product": "OC1=C2C(CN2O)ON1",
   "reaction_energy": 4.2,
   "barrier": 45.6,
   "error": 0.6
  },
  {
   "product": "NOC(C#CO)CN=O",
   "reaction_energy": 20.9,
   "barrier": 49.7,
   "error": 0.6
  },
  {
   "product": "NOC1C=NC1=C=O.O",
   "reaction_energy": -19.0,
   "barrier": 50.8,
   "error": 2.1,
   "type": "loss of water"
  },
  {
   "product": "NOC(C=C=O)CN=O",
   "reaction_energy": -10.8,
   "barrier": 58.8,
   "error": 0.7
  }
 ]
}

---

{
 "reactant": "C=C=C=NSC(C)=O",
 "reactions_kcal_mol": [
  {
   "product": "C=C(C#N)OC(C)=S",
   "reaction_energy": -31.6,
   "barrier": 26.8,
   "error": 0.6,
   "type": "[3,3] sigmatropic shift"
  },
  {
   "product": "C=C=C/N=[S+]\\C(=C)[O-]",
   "reaction_energy": 38.0,
   "barrier": 60.4,
   "error": 2.1,
   "type": "[1,5] hydrogen shift"
  },
  {
   "product": "C=C=C=NSC(=C)O",
   "reaction_energy": 19.5,
   "barrier": 70.8,
   "error": 0.6,
   "type": "[1,3] hydrogen shift"
  }
 ]
}

---

{
 "reactant": "CCOC(C)Br.[O+]#C[BH-]1CS1",
 "reactions_kcal_mol": [
  {
   "product": "CCOC(Br)CBC(=O)SC",
   "reaction_energy": 2.5,
   "barrier": 44.0,
   "error": 0.8
  }
 ]
}